Lowest calculated barriers found (electronic energies, gas phase; products apart)

# N=CCC1C=CCO1

| product | barrier (eV) | reaction energy (eV) |
|---|---|---|
| C=CNC1C=COC1 | 1.85 ± 0.03 | +0.17 ± 0.03 |
| N=C/C=C/C=C\CO | 2.66 ± 0.02 | +0.22 ± 0.02 |
| C=CCC(=O)CC=N | 2.82 ± 0.09 | -0.18 ± 0.02 |
| N/C=C\C1C=CCO1 | 2.92 ± 0.02 | +0.06 ± 0.02 |
| C1=C[C@H]2C[C@H](CO2)N1 | 3.14 ± 0.02 | -0.46 ± 0.03 |
| C1=N[C@H]2CO[C@@H](C1)C2 | 3.24 ± 0.03 | -0.68 ± 0.03 |

---

# C=C=C=C(C)NCN

| product | barrier (eV) | reaction energy (eV) |
|---|---|---|
| C=C=CC(C)=N.C=N | 1.85 ± 0.02 | +0.43 ± 0.02 |
| C=CC#CC.N=CN | 1.88 ± 0.02 | +0.07 ± 0.02 |
| C=C=C=C(C)[N-]C[NH3+] | 2.11 ± 0.03 | +1.37 ± 0.03 |
| C=C=C=C(C)N=C.N | 2.16 ± 0.02 | +0.82 ± 0.02 |
| CC#C/C(C)=N/CN | 2.23 ± 0.02 | -0.35 ± 0.02 |
| C=C=C(CN)C(C)=N | 2.78 ± 0.02 | -0.66 ± 0.02 |
| C=C=C=C(C)N.C=N | 2.90 ± 0.02 | +0.92 ± 0.02 |

---

# CC1OCC=C=C1[SiH3]

| product | barrier (eV) | reaction energy (eV) |
|---|---|---|
| C=CC#C[SiH3].CC=O | 1.08 ± 0.02 | -0.41 ± 0.02 |
| C#C/C([SiH3])=C\C.C=O | 1.36 ± 0.03 | +0.16 ± 0.02 |
| CC1OCC=CC1=[SiH2] | 1.58 ± 0.02 | -0.98 ± 0.02 |
| CC1OCCC2=C1[SiH2]2 | 2.80 ± 0.02 | -1.07 ± 0.02 |